Isomers by computed energy, kcal/mol (gas phase, no zero-point energy; best shapes found)

CNCC1CP(C)C1=O < C=C(CNC)C(=O)PC < C=C(CNC)/C(O)=P\C < C=[NH+]C/C(C)=C(/[O-])PC
0, 5 ± 1, 16 ± 1, 38 ± 1

---

O=CC1=PCC1 < O=C[C@@H]1[C@H]2CP12 ≈ O=CC1=CCP1 < C=CC(=P)C=O < O/C=C1\C=CP1 < [OH+]=CC1=CC[P-]1
0, 3 ± 1, 3 ± 1, 5 ± 1, 13 ± 1, 47 ± 2

---

O=C/C(SCl)=[N+](\[O-])F < O=C=C(SCl)N(O)F < O=N/C(=C\[O-])[S+](F)Cl < O=CC(=S)N(F)OCl
0, 1 ± 1, 2 ± 1, 39 ± 1

---

BOC1=C(C)N=NC1 < CC12[BH-]3N1[NH+]3CC2=O < BC1(C)N=NCC1=O
0, 8 ± 1, 27 ± 1